Calculated relative energies of isomers, eV (gas phase, electronic energies; best shapes found; ±0.02 eV)

isomer,energy
C=C/C(=C\C(C)=O)CC,0.00
CCC1=CC/C1=C(\C)O,0.76
C=CC(=C=C(C)O)CC,1.02
CC#C/C(=C\CO)CC,1.14
CCC1=C(C(C)=O)C1C,1.26

isomer,energy
O=C1CC(O)(F)N1O,0.00
N=C(CC(=O)F)OO,0.65
C=C(/N=C(\O)F)OO,1.71
OOC1=NC(O)(F)C1,1.76

isomer,energy
C=C(CC)/C(CN)=N\C,0.00
C=N/C(CN)=C(\C)CC,0.10
C/N=C(/CN)C1(C)CC1,0.28

isomer,energy
CCC(=S)NC(C)C,0.00
CCC(=N)SC(C)C,0.34
CC/C(S)=N\C(C)C,0.59
C/C=C(\[S-])[NH2+]C(C)C,1.41